Lowest calculated barriers found (gas phase, no zero-point energy; reactants and products apart; closed-shell steps only; machine-learned potential)

# C=CN(C)C.O=C(F)CC1CC1
→ C[NH+](C)[CH-]CC1(CC(=O)F)CC1: reaction energy 134 ± 4 kJ/mol, activation energy 299 ± 4 kJ/mol  (addition)


# C=NC(O)=C=S
→ OC1=NCC1=S: reaction energy -62 ± 2 kJ/mol, activation energy 90 ± 2 kJ/mol  (ring closure (ring of 4))
→ C=[NH+]C([O-])=C=S: reaction energy 56 ± 9 kJ/mol, activation energy 176 ± 2 kJ/mol  ([1,3] hydrogen shift)
→ CN1C(=O)C1=S: reaction energy -31 ± 2 kJ/mol, activation energy 199 ± 2 kJ/mol
→ C#N.OC#CS: reaction energy 89 ± 2 kJ/mol, activation energy 204 ± 2 kJ/mol  (loss of hydrogen cyanide)


# CCCC(=O)F.O=CO
→ CCCC(O)(F)OC=O: reaction energy -7 ± 3 kJ/mol, activation energy 65 ± 3 kJ/mol  (addition)
→ CC/C=C(/F)OC(O)O: reaction energy 109 ± 3 kJ/mol, activation energy 191 ± 3 kJ/mol  (addition)
→ CC(C=O)CC(=O)F.O: reaction energy 36 ± 3 kJ/mol, activation energy 320 ± 3 kJ/mol
→ O=C(F)CCCC(O)O: reaction energy -6 ± 3 kJ/mol, activation energy 343 ± 3 kJ/mol  (addition)
→ CC(CC(=O)F)C(O)O: reaction energy -13 ± 3 kJ/mol, activation energy 349 ± 3 kJ/mol  (addition)


# O=C=C=C1POC2CN12
→ O=C=C1P/C1=N\CC=O: reaction energy -3 ± 3 kJ/mol, activation energy 99 ± 3 kJ/mol
→ O=C=C1[C@H]2N3C[C@H]3OP12: reaction energy -54 ± 3 kJ/mol, activation energy 166 ± 9 kJ/mol
→ O=C=C1[C@H]2N3C[C@@H]3OP12: reaction energy -57 ± 3 kJ/mol, activation energy 179 ± 9 kJ/mol
→ CC1=NC(=C=C=O)PO1: reaction energy -153 ± 3 kJ/mol, activation energy 189 ± 9 kJ/mol
→ O=CC1=P2=C1N1CC1O2: reaction energy 72 ± 3 kJ/mol, activation energy 216 ± 9 kJ/mol
→ OC#CC1=POC2CN12: reaction energy 52 ± 3 kJ/mol, activation energy 266 ± 3 kJ/mol  ([1,5] hydrogen shift)
→ O=C=C=C(PO)N1C=C1: reaction energy 191 ± 3 kJ/mol, activation energy 319 ± 3 kJ/mol
→ O=C=C=CPOC1C=N1: reaction energy 100 ± 3 kJ/mol, activation energy 322 ± 3 kJ/mol


# NCCC(=O)F
→ F.O=C1CCN1: reaction energy 72 ± 2 kJ/mol, activation energy 184 ± 2 kJ/mol  (loss of hydrogen fluoride)
→ C=C(O)F.C=N: reaction energy 198 ± 2 kJ/mol, activation energy 218 ± 2 kJ/mol
→ [NH3+]C/C=C(/[O-])F: reaction energy 156 ± 2 kJ/mol, activation energy 221 ± 2 kJ/mol  ([1,3] hydrogen shift)
→ OC1(F)CCN1: reaction energy 89 ± 2 kJ/mol, activation energy 245 ± 2 kJ/mol
→ C=N.CC(=O)F: reaction energy 93 ± 2 kJ/mol, activation energy 330 ± 9 kJ/mol
→ NC/C=C(/O)F: reaction energy 109 ± 2 kJ/mol, activation energy 336 ± 2 kJ/mol  ([1,3] hydrogen shift)
→ NCCF.[C-]#[O+]: reaction energy 89 ± 2 kJ/mol, activation energy 399 ± 2 kJ/mol  (loss of carbon monoxide)


# CCC([SiH3])NC
→ CCC([SiH2-])[NH2+]C: reaction energy 170 ± 2 kJ/mol, activation energy 215 ± 2 kJ/mol  ([1,3] hydrogen shift)
→ CCC[SiH2]NC: reaction energy -123 ± 2 kJ/mol, activation energy 279 ± 2 kJ/mol
→ [CH2-]/[NH+]=C(/[SiH3])CC.[H][H]: reaction energy 209 ± 2 kJ/mol, activation energy 279 ± 2 kJ/mol  (loss of hydrogen)